Calculated reaction energies (gas phase, no zero-point energy; products apart, ions in contact; closed-shell steps only)

reactant: COCc1ccn[c:1]([C:2](=O)[OH:3])n1
product: COCc1ccn[cH:1]n1.O=[C:2]=[O:3]
bonds: broken C1-C2, O3-H4; formed C1-H4
reaction energy: -6.0 ± 0.8 kcal/mol

reactant: O=C(O)c1nccc([CH2:1][O:2][CH3:3])n1
product: O=C(O)c1nccc([CH:1]=[O:2])n1.[CH4:3]
bonds: broken C1-H4, O2-C3; formed C3-H4
reaction energy: 3.5 ± 0.8 kcal/mol

---

reactant: c1csc(-c2ccnc(C([NH2:1])=[O:2])n2)c1
product: c1csc(-c2ccnc(C(=[NH:1])[OH:2])n2)c1
bonds: broken N1-H3; formed O2-H3
reaction energy: 11.7 ± 1.0 kcal/mol

---

reactant: ClC[c:2]1nc[cH:1]c(C[CH:3]=[CH2:4])n1
product: ClC[C@@:2]12N=C[C@H:1]3C(=N1)C[C@H:3]3[CH2:4]2
bonds: formed C1-C3, C2-C4
reaction energy: 54.2 ± 0.8 kcal/mol

reactant: ClC[c:2]1nc[cH:1]c(CC=[CH2:3])n1
product: ClC[C:2]12N=C[CH2:1]C(=N1)CC=[CH:3]2
bonds: broken C3-H4; formed C1-H4, C2-C3
reaction energy: 58.5 ± 0.8 kcal/mol

reactant: ClCc1nc[cH:1]c(C[CH:2]=[CH2:3])n1
product: ClCc1nc[c:1]2c(n1)C[CH2:2][CH2:3]2
bonds: broken C1-H4; formed C1-C3, C2-H4
reaction energy: -18.3 ± 0.8 kcal/mol

---

reactant: c1c[c:2](C[NH2:3])[n:1]cn1
product: C1=C[C:2]2(C[NH:3]2)[NH:1]C=N1
bonds: broken N3-H4; formed N1-H4, C2-N3
reaction energy: 34.4 ± 0.6 kcal/mol

reactant: N[CH2:2]c1ccnc[n:1]1
product: N/[CH:2]=C1\C=CN=C[NH:1]1
bonds: broken C2-H3; formed N1-H3
reaction energy: 17.9 ± 0.6 kcal/mol

reactant: c1nc[cH:1][c:2](C[NH2:3])n1
product: C1=NC=N[C:2]2(C[NH:3]2)[CH2:1]1
bonds: broken N3-H4; formed C1-H4, C2-N3
reaction energy: 38.7 ± 0.6 kcal/mol

reactant: c1nc(C[NH2:3])[cH:1][cH:2]n1
product: C1=N[CH2:2][CH:1]2C(=N1)C[NH:3]2
bonds: broken N3-H4; formed C1-N3, C2-H4
reaction energy: 45.1 ± 0.6 kcal/mol

---

reactant: [O-][N+:2]([c:1]1ccnc([SiH3])n1)=[O:3]
product: O=[N:2][O:3][c:1]1ccnc([SiH3])n1
bonds: broken C1-N2; formed C1-O3
reaction energy: -7.2 ± 0.7 kcal/mol

reactant: O=[N+:4]([O-])[c:3]1ccn[c:1]([SiH3])[n:2]1
product: O=[N:4][O-].[SiH3][C:1]#[N+]/C=C\[C:3]#[N:2]
bonds: broken C1-N2, C3-N4
reaction energy: 76.9 ± 2.1 kcal/mol

---

reactant: CC(=O)Cc1ccnc([OH:2])[n:1]1
product: CC(=O)Cc1ccnc(=[O:2])[nH:1]1
bonds: broken O2-H3; formed N1-H3
reaction energy: 5.3 ± 0.8 kcal/mol

reactant: Oc1nccc(CC([CH3:1])=[O:2])n1
product: Oc1nccc(CC(=[CH2:1])[OH:2])n1
bonds: broken C1-H3; formed O2-H3
reaction energy: 11.8 ± 0.8 kcal/mol

reactant: CC(=O)[CH2:2]c1nc(O)nc[cH:1]1
product: CC(=O)/[CH:2]=C1/N=C(O)N=C[CH2:1]1
bonds: broken C2-H3; formed C1-H3
reaction energy: 23.4 ± 0.8 kcal/mol

reactant: O=C(Cc1n[c:2](O)nc[cH:1]1)[CH3:3]
product: O=C1CC2=N[C@@H:2](O)N=C[C@@H:1]2[CH2:3]1
bonds: broken C3-H4; formed C1-C3, C2-H4
reaction energy: 28.5 ± 0.8 kcal/mol

---

reactant: FC(F)(F)Oc1nccc([NH2:2])[n:1]1
product: FC(F)(F)Oc1nccc(=[NH:2])[nH:1]1
bonds: broken N2-H3; formed N1-H3
reaction energy: 14.4 ± 0.8 kcal/mol

reactant: Nc1ccn[c:1]([O:2][C:3](F)(F)[F:4])n1
product: F[C:3](F)=[O:2].Nc1ccn[c:1]([F:4])n1
bonds: broken C1-O2, C3-F4; formed C1-F4
reaction energy: 8.4 ± 0.8 kcal/mol

reactant: Nc1cc[n:1]c([O:2][C:3](F)(F)F)n1
product: Nc1cc[n:1]([C:3](F)(F)F)c(=[O:2])n1
bonds: broken O2-C3; formed N1-C3
reaction energy: 1.2 ± 0.8 kcal/mol

reactant: FC(F)(F)Oc1nc[cH:1]c([NH2:2])n1
product: FC(F)(F)OC1=NC(=[NH:2])[CH2:1]C=N1
bonds: broken N2-H3; formed C1-H3
reaction energy: 30.0 ± 0.8 kcal/mol

reactant: Nc1nc(OC(F)(F)F)[n:2]c[cH:1]1
product: NC1=[C:1]=C[NH:2]C(OC(F)(F)F)=N1
bonds: broken C1-H3; formed N2-H3
reaction energy: 51.8 ± 0.8 kcal/mol

---

reactant: N#Cc1nccc([O:2][C:3](=O)[CH3:4])[n:1]1
product: N#Cc1nccc(=[O:2])[nH:1]1.O=[C:3]=[CH2:4]
bonds: broken O2-C3, C4-H5; formed N1-H5
reaction energy: 28.8 ± 0.8 kcal/mol

reactant: N#Cc1nccc([O:1][C:2](=O)[CH3:3])n1
product: N#Cc1nccc([OH:1])n1.O=[C:2]=[CH2:3]
bonds: broken O1-C2, C3-H4; formed O1-H4
reaction energy: 27.1 ± 0.8 kcal/mol

---

reactant: C(c1ccnc[n:1]1)=[CH2:2]
product: C1=CC2=C[CH2:2][N:1]2C=N1
bonds: formed N1-C2
reaction energy: 38.1 ± 0.6 kcal/mol

reactant: C(c1ncnc[cH:1]1)=[CH2:2]
product: C1=NC=NC2=C[CH2:2][CH:1]12
bonds: formed C1-C2
reaction energy: 44.0 ± 0.6 kcal/mol

reactant: C=[CH:2]c1ccnc[n:1]1
product: C=[C:2]=C1C=CN=C[NH:1]1
bonds: broken C2-H3; formed N1-H3
reaction energy: 35.0 ± 0.6 kcal/mol

reactant: C=Cc1cc[n:1][cH:2]n1
product: C=C[C-]1C=C[NH:1][C:2]#[N+]1
bonds: broken C2-H3; formed N1-H3
reaction energy: 49.6 ± 0.6 kcal/mol

reactant: C=[CH:2]c1cc[n:1]cn1
product: C=[C:2]=C1C=C[NH:1]C=N1
bonds: broken C2-H3; formed N1-H3
reaction energy: 36.0 ± 0.6 kcal/mol

---

reactant: O=S(c1ccncn1)([CH3:1])=[O:2]
product: O=S(c1ccncn1)(=[CH2:1])[OH:2]
bonds: broken C1-H3; formed O2-H3
reaction energy: 44.5 ± 0.7 kcal/mol

---

reactant: N#Cc1nc[cH:1]c([CH2:2]C#N)n1
product: N#CC1=N/C(=[CH:2]/C#N)[CH2:1]C=N1
bonds: broken C2-H3; formed C1-H3
reaction energy: 25.6 ± 0.8 kcal/mol

---

reactant: COCc1cc[n:1][c:2]([CH2:3][OH:4])n1
product: COCC1=N[CH:2]([CH:3]=[O:4])[NH:1]C=C1
bonds: broken C3-H5, O4-H6; formed N1-H6, C2-H5
reaction energy: 22.1 ± 0.8 kcal/mol

reactant: OC[c:2]1nc[cH:1]c(CO[CH3:3])n1
product: OC[C@@H:2]1N=C[C@@H:1]2C(=N1)CO[CH2:3]2
bonds: broken C3-H4; formed C1-C3, C2-H4
reaction energy: 17.1 ± 0.8 kcal/mol

reactant: COCc1ccn[c:1]([CH2:2][OH:3])n1
product: COCc1ccn[cH:1]n1.[CH2:2]=[O:3]
bonds: broken C1-C2, O3-H4; formed C1-H4
reaction energy: 24.4 ± 0.8 kcal/mol